Calculated reaction path (gas phase, electronic energies; ±0.6 kcal/mol)

CCC(O)C(=O)SCCN → CC[C@@H](O)[C@]1(O)NCCS1

23
reactant, positions in Å
C 1.75 3.15 -0.46
C 0.92 1.88 -0.54
C 1.61 0.70 0.12
O 1.84 0.90 1.50
C 0.80 -0.57 -0.15
O 0.59 -0.96 -1.27
S 0.21 -1.37 1.32
C -0.87 -2.59 0.54
C -2.30 -2.10 0.35
N -2.34 -0.89 -0.46
H 1.23 3.99 -0.92
H 1.97 3.41 0.57
H 2.70 3.02 -0.98
H -0.05 2.02 -0.07
H 0.72 1.61 -1.58
H 2.59 0.54 -0.33
H 1.01 1.16 1.91
H -0.41 -2.85 -0.42
H -0.85 -3.46 1.18
H -2.74 -1.88 1.32
H -2.86 -2.94 -0.08
H -1.89 -1.04 -1.35
H -3.30 -0.62 -0.63

23
transition state, 34 kcal/mol above the reactant
C 1.19 3.16 -0.29
C 0.57 1.85 -0.77
C 0.90 0.70 0.16
O 0.31 0.98 1.42
C 0.39 -0.64 -0.38
O 0.55 -0.89 -1.68
S 0.94 -1.98 0.80
C -0.58 -2.89 0.47
C -1.67 -1.83 0.47
N -1.15 -0.73 -0.35
H 0.95 3.97 -0.98
H 0.83 3.42 0.70
H 2.27 3.08 -0.25
H -0.51 1.96 -0.84
H 0.93 1.59 -1.76
H 1.99 0.62 0.25
H 0.50 0.23 1.99
H -0.51 -3.38 -0.50
H -0.74 -3.64 1.24
H -1.84 -1.48 1.49
H -2.61 -2.19 0.05
H -0.79 -0.93 -1.50
H -1.58 0.16 -0.13

23
product, 1 kcal/mol relative to the reactant
C 1.09 3.15 -0.31
C 0.47 1.84 -0.78
C 0.86 0.69 0.13
O 0.39 0.99 1.43
C 0.28 -0.66 -0.34
O 0.71 -0.91 -1.66
S 0.92 -1.98 0.77
C -0.62 -2.89 0.54
C -1.68 -1.81 0.55
N -1.16 -0.70 -0.27
H 0.85 3.96 -1.00
H 0.74 3.43 0.68
H 2.18 3.07 -0.27
H -0.61 1.94 -0.80
H 0.80 1.60 -1.79
H 1.95 0.59 0.13
H 0.58 0.23 1.99
H -0.59 -3.41 -0.41
H -0.75 -3.60 1.35
H -1.85 -1.48 1.58
H -2.62 -2.17 0.13
H -0.11 -0.96 -2.17
H -1.49 0.18 0.12

Bond lengths, start to saddle to product (Å; atoms in order): N10–H22 1.01, 1.22, 2.19; C5–N10 3.17, 1.55, 1.45; O6–H22 2.48, 1.35, 0.96


N#C/C(=C\O)CBr → C=C(C#N)C(O)Br ([1,3] shift of a group)

11
reactant, positions in Å
N -0.35 0.39 -2.65
C -0.14 0.16 -1.54
C 0.01 -0.12 -0.14
C -1.06 0.08 0.65
O -2.27 0.50 0.26
C 1.31 -0.59 0.39
Br 2.65 0.84 0.39
H -1.01 -0.10 1.71
H -2.27 0.66 -0.70
H 1.74 -1.38 -0.21
H 1.21 -0.91 1.42

11
transition state, 40 kcal/mol above the reactant
N -0.74 -0.06 -2.70
C -0.36 -0.29 -1.63
C -0.05 -0.49 -0.25
C -0.78 0.29 0.67
O -1.76 1.07 0.33
C 1.12 -1.06 0.19
Br 1.74 1.45 1.14
H -0.66 0.17 1.74
H -1.82 1.15 -0.64
H 1.83 -1.48 -0.51
H 1.29 -1.22 1.24

11
product, 6 kcal/mol relative to the reactant
N -0.27 0.24 -2.70
C -0.01 -0.07 -1.61
C 0.21 -0.39 -0.23
C -0.35 0.59 0.76
O -1.66 0.93 0.53
C 0.85 -1.51 0.13
Br 0.82 2.19 0.75
H -0.28 0.20 1.77
H -1.75 1.28 -0.37
H 1.23 -2.19 -0.61
H 1.00 -1.73 1.17

Changing bonds at start, saddle and product (Å; atoms numbered as listed): C6–Br7 1.96, 2.76, 3.75; C4–Br7 3.80, 2.81, 1.98